Lowest calculated barriers found (gas phase, no zero-point energy; products apart, ions in contact)

product, reaction energy, barrier (kcal/mol)

Reactions of CCOOC(C)=C=S
CC(=O)C#[S+].CC[O-]	4.3 ± 2.1	5.0 ± 0.6  (dissociation)
CC(=O)C=S.CC=O	-67.1 ± 0.6	8.5 ± 0.6  (loss of acetaldehyde)


Reactions of CNP(C)/C(C)=N/N
CN1P(C)C1(C)NN	21.1 ± 0.6	54.4 ± 0.6
C/P=C(/C)NN.C=N	39.8 ± 0.6	65.5 ± 0.6
C.C/N=P\C(C)=N\N	28.2 ± 0.6	92.6 ± 0.6  (loss of methane)